Computed reactant, transition state and product (gas phase, electronic energies; ±0.6 kcal/mol)

C=NC1=CC2=C(C1)NO2 → C=NC1=CC(=O)C(=N)C1 (ring opening)

Reactant (Å):
C 0.64 2.05 -1.95
N 0.74 1.84 -0.70
C 0.19 0.67 -0.18
C -1.09 0.22 -0.32
C -1.22 -0.83 0.67
O -1.70 -2.13 0.77
N -0.41 -2.45 1.44
C -0.10 -1.02 1.39
C 0.98 -0.14 0.85
H 1.02 2.98 -2.36
H 0.19 1.32 -2.63
H -1.85 0.67 -0.94
H -0.66 -2.76 2.37
H 1.48 0.52 1.56
H 1.75 -0.74 0.35

Transition state (Å), 12.8 kcal/mol above it:
C 0.44 2.21 -1.86
N -0.51 1.56 -1.31
C -0.21 0.56 -0.40
C 0.59 0.67 0.70
C 0.43 -0.60 1.38
O 1.20 -1.44 2.11
N -0.09 -2.58 1.38
C -0.55 -1.36 0.85
C -0.92 -0.78 -0.48
H 1.49 1.96 -1.69
H 0.20 3.02 -2.54
H 1.19 1.52 0.98
H -0.40 -2.67 2.34
H -1.99 -0.64 -0.67
H -0.51 -1.38 -1.29

Product (Å), at -91.5 kcal/mol:
C 0.47 2.05 -1.96
N -0.47 1.56 -1.27
C -0.19 0.58 -0.33
C 0.57 0.72 0.78
C 0.54 -0.52 1.55
O 1.10 -0.80 2.59
N -0.63 -2.66 1.12
C -0.36 -1.48 0.78
C -0.86 -0.76 -0.45
H 1.50 1.71 -1.89
H 0.24 2.85 -2.66
H 1.11 1.61 1.08
H -0.15 -2.86 2.00
H -1.94 -0.66 -0.46
H -0.56 -1.28 -1.36

Bond lengths, start to saddle to product (Å; atoms in order): O6–N7 1.49, 1.87, 2.94